Isomers by computed energy, kJ/mol (gas phase, no zero-point energy; best shapes found; from a machine-learned potential, ±1.5 kJ/mol)

isomer,energy
CC1(C)CC(C=O)CO1,0
CC1(C)CC(CO)=CO1,25
C=C1C[C@@H](CO)[C@@H](O)C1,26
CC1=CC(CO)COC1,45
C=C(C)CC(C=O)CO,53
C=C(C)C/C(=C\O)CO,88
C=C(C)CO/C=C/CO,127

---

isomer,energy
C=C(C(=O)CC)C1=CCOC1,0
C=CC(C=O)C(=C)C(=O)CC,6
C=C/C(=C/O)C(=C)C(=O)CC,6
C=C[C@@H]1C2=C(CC)O[C@@H]1OC2,237